Isomers by computed energy, kJ/mol (electronic energies, gas phase; best shapes found; ±3 kJ/mol)

FC(F)/C=C/CCl < C=CC(Cl)C(F)F < FC(F)[C@H]1C[C@@H]1Cl < F[C@H]1C(CCl)[C@@H]1F
0, 4, 25, 82

---

C=C(OC)C(C)(N)CCC#N < CC=C=NC(C)(OC)C(C)=N < CO[C@]1(C)N=C=CC[C@@]1(C)N < CO[C@]1(C)N2[C@H]3[C@@H]2[C@H]3[C@@]1(C)N
0, 105, 175, 188